Computed activation energies (gas phase, no zero-point energy; relative to separate molecules; from a machine-learned potential, ±0.7 kcal/mol)

Reactant: CC(=O)C1=C=COCN1O
Product: C=[N+](O)C(=C=C[O-])C(C)=O
Barrier: 9.0 kcal/mol

Reactant: CC(=O)C1=C=COCN1O
Product: C#C/C(=N/O)C(C)=O.C=O
Barrier: 24.7 kcal/mol

Reactant: CC(=O)C1=C=COCN1O
Product: C=C(O)C1=[N+]([O-])COC=C1
Barrier: 25.2 kcal/mol

Reactant: CC(=O)C1=C=COCN1O
Product: C=C=C(C(C)=O)N(O)C=O
Barrier: 52.6 kcal/mol


Reactant: C=CC(N)(N)N.OC1CNCO1
Product: C[C@@H](N1CO[C@H](O)C1)C(N)(N)N
Barrier: 48.9 kcal/mol